Calculated reaction path (gas phase, electronic energies; from a machine-learned potential, ±1.8 kJ/mol)

C=NCB(O)O → OB1CNCO1

12
reactant, positions in Å
C 2.16 0.00 0.33
N 1.03 0.57 0.34
C 0.07 0.21 -0.69
B -1.33 -0.12 -0.04
O -1.59 0.21 1.25
O -2.29 -0.70 -0.80
H 2.88 0.24 1.10
H 2.44 -0.73 -0.43
H 0.43 -0.60 -1.34
H -0.07 1.09 -1.33
H -0.81 0.62 1.64
H -3.11 -0.82 -0.32

12
transition state, 155 kJ/mol above the reactant
C 1.83 0.09 0.67
N 0.84 0.73 0.18
C -0.05 0.26 -0.85
B -1.30 -0.43 0.03
O -1.14 -0.56 1.29
O -2.35 -0.74 -0.84
H 2.29 0.44 1.58
H 2.17 -0.79 0.16
H 0.47 -0.46 -1.47
H -0.38 1.11 -1.45
H 0.46 1.49 0.74
H -3.05 -1.14 -0.33

12
product, -1 kJ/mol relative to the reactant
C 0.96 -0.19 0.97
N 1.07 0.83 -0.04
C 0.08 0.46 -1.08
B -0.95 -0.39 -0.23
O -0.40 -0.68 0.98
O -2.19 -0.80 -0.60
H 1.21 0.19 1.96
H 1.60 -1.04 0.72
H 0.56 -0.14 -1.86
H -0.32 1.35 -1.56
H 0.79 1.72 0.36
H -2.61 -1.33 0.08

Bond lengths, start to saddle to product (Å; atoms in order): O5-H11 0.96, 2.66, 2.75; C1-O5 3.86, 3.10, 1.45; N2-H11 2.25, 1.01, 1.01